Easiest reactions found, calculated (gas phase, electronic energies; reactants and products apart; closed-shell steps only; from a machine-learned potential)

From COC/C(CN)=N/O

| product | reaction energy (kcal/mol) | barrier (kcal/mol) |
|---|---|---|
| C=C(COC)N=O.N | 30 ± 1 | 42 ± 1 |
| CO/C=C(\CN)NO | 13 ± 1 | 67 ± 1 |
| COCC1(NO)CN1 | 21 ± 1 | 76 ± 1 |
| CN.COCC#[N+][O-] | 36 ± 1 | 81 ± 1 |
| COCC(CN)N=O | 17 ± 1 | 82 ± 1 |
| C=N.COC/C=N/O | 26 ± 1 | 110 ± 1 |

From CC/C(CF)=N\O

| product | reaction energy (kcal/mol) | barrier (kcal/mol) |
|---|---|---|
| CC/C(=C\F)NO | 16 ± 1 | 65 ± 1 |
| C=C(CC)N=O.F | 24 ± 1 | 79 ± 1 |
| C.C=C(CF)N=O | 36 ± 2 | 80 ± 1 |
| CC.[O-][N+]#CCF | 37 ± 1 | 81 ± 1 |
| CCC(CF)N=O | 17 ± 1 | 81 ± 1 |

From CCB(C)C.Cc1nc(=O)os1

| product | reaction energy (kcal/mol) | barrier (kcal/mol) |
|---|---|---|
| CCB(C)S(=O)C(C)(C)N=C=O | 1 ± 1 | 42 ± 1 |
| CCB(C)CC1(C)NC(=O)OS1 | -11 ± 1 | 67 ± 2 |

From CC(=O)O/C(CCN)=N/O

| product | reaction energy (kcal/mol) | barrier (kcal/mol) |
|---|---|---|
| C=C=O.NCCC(=O)NO | 22 ± 1 | 46 ± 1 |
| C=C(NO)OC(C)=O.C=N | 37 ± 1 | 54 ± 1 |
| C=C(N=O)OC(C)=O.CN | 41 ± 1 | 62 ± 1 |
| CC(=O)O.NCC=C=NO | 31 ± 1 | 65 ± 1 |
| C=C(O)O/C(CCN)=N/O | 24 ± 1 | 77 ± 1 |
| C=N.CC(=O)O/C(C)=N/O | 21 ± 1 | 99 ± 1 |